Hydrogen transfer between molecules, calculated (electronic energies, gas phase; relative to separate molecules; products in contact)

(reaction energy, barrier; eV)
C=C[N+](=O)[O-].F>>C=C[N+](=O)O.[F-]  1.84 ± 0.02  1.89 ± 0.02
CC/C=C/[N+](=O)[O-].CN>>C=[NH2+].CC/C=C/N([O-])O  1.82 ± 0.09  2.02 ± 0.09
CN(C)C.O=[N+]([O-])/C=C\[SiH3]>>C=[N+](C)C.[O-]N(O)/C=C\[SiH3]  1.75 ± 0.09  1.93 ± 0.09
CN(C)C.NC/C=C/[N+](=O)[O-]>>C=[N+](C)C.NC/C=C/N([O-])O  1.93 ± 0.09  2.12 ± 0.09
CN(C)C.CP(C)/C=C/[N+](=O)[O-]>>CP(C)C=C=[N+]([O-])[O-].C[NH+](C)C  1.27 ± 0.04  1.34 ± 0.04
CN(C)C.O=[N+]([O-])/C=C\C1CCC1>>C=[N+](C)C.[O-]N(O)/C=C\C1CCC1  1.82 ± 0.10  1.96 ± 0.10
CN(C)C.O=[N+]([O-])/C=C/CF>>C=[N+](C)C.[O-]N(O)/C=C/CF  1.93 ± 0.09  2.01 ± 0.09
CNC.CS/C=C/[N+](=O)[O-]>>C=[NH+]C.CS/C=C/N([O-])O  1.70 ± 0.09  1.74 ± 0.09
CS.O=[N+]([O-])/C=C\CCl>>C=[SH+].[O-]N(O)/C=C\CCl  2.00 ± 0.09  2.02 ± 0.09
CS.O=[N+]([O-])/C=C/O>>C[S-].O=[N+](O)/C=C/O  1.75 ± 0.09  1.88 ± 0.09